[R]CC=C=O with phosphaethene (addition): computed barriers for 6 substituents R (gas phase, no zero-point energy; relative to separate molecules; lowest routes found; from a machine-learned potential, ±0.6 kcal/mol)

R = methoxycarbonyl: C=P.COC(=O)CC=C=O → COC(=O)CC#COPC

R,barrier relative to R = H / kcal/mol,reaction energy / kcal/mol
H,0.0,-7.0
ethyl,0.4,-6.6
chloromethyl,1.0,-5.4
2-oxopropyl,1.0,-6.1
methoxycarbonyl,1.4,-6.0
carbamoyl,2.4,-7.1
(R = H: 29.4 kcal/mol)